Computed reactions, easiest found (gas phase, electronic energies; products apart; closed-shell steps only)

Reactions of C=C(O)C1=CCC=N1

| product | barrier (kcal/mol) | reaction energy (kcal/mol) | kind |
|---|---|---|---|
| C=C(O)C1=NC=CC1 | 27.3 ± 0.6 | -4.0 ± 0.6 | [1,5] hydrogen shift |
| C=C(O)C1=NCC=C1 | 31.7 ± 0.6 | -5.3 ± 0.6 | [1,5] hydrogen shift |
| C=C([O-])C1=[N+]=CCC1 | 56.8 ± 0.6 | 35.5 ± 2.1 | [1,4] hydrogen shift |
| [CH]/N=C(\C=C)C(=C)O | 59.9 ± 0.6 | 49.7 ± 0.6 | ring opening |
| C1=CN=CC1.C=C=O | 112.5 ± 0.6 | 22.4 ± 0.6 | loss of ketene |

Reactions of CN=C=C(Cl)CCO

| product | barrier (kcal/mol) | reaction energy (kcal/mol) | kind |
|---|---|---|---|
| C=C(Cl)/C=N/C.C=O | 46.2 ± 0.6 | 9.8 ± 0.6 | loss of formaldehyde |
| CNC1=C(Cl)CCO1 | 48.9 ± 0.6 | -19.6 ± 0.6 |  |
| C/N=C1\OCCC1Cl | 53.4 ± 0.6 | -30.8 ± 0.6 |  |
| C=NC#CCCO.Cl | 66.2 ± 0.6 | 24.9 ± 0.6 | loss of hydrogen chloride |
| C=CC(Cl)=C=NC.O | 69.2 ± 0.6 | 9.8 ± 0.6 | loss of water |
| CN=C=C=CCO.Cl | 73.5 ± 0.6 | 28.1 ± 0.6 | loss of hydrogen chloride |
| C=O.CN=C=C(C)Cl | 94.7 ± 0.6 | 19.6 ± 0.6 | loss of formaldehyde |

Reactions of CC/C(=C/CC#CN)NC

| product | barrier (kcal/mol) | reaction energy (kcal/mol) | kind |
|---|---|---|---|
| CC/C(=C/CC=C=[NH2+])[N-]C | 56.2 ± 2.1 | 48.9 ± 2.1 | [1,5] hydrogen shift |
| CC[C@H](NC)[C@H]1CC1=C=N | 58.6 ± 0.7 | 8.0 ± 0.7 |  |
| CC/C(CC=C=CN)=N\C | 65.6 ± 0.7 | -5.5 ± 0.7 |  |
| C#CN.C=C/C(=C\C)NC | 81.5 ± 0.8 | 23.3 ± 0.7 |  |